Loss of hydrogen bromide, calculated barrier and reaction energy (electronic energies, gas phase; products apart; closed-shell steps only; ±2 kJ/mol)

(barrier, reaction energy; kJ/mol)
- CC(=O)[C@H]1N[C@@](F)(Br)[C@@H]1C → Br.CC(=O)C1NC(F)=C1C: 133, 118
- C/C(NC=S)=C(/N)Br → Br.CC(=C=N)NC=S: 174, 133
- CS[C@H]1N[C@@](Br)(N=N)CCO1 → Br.CSC1NC2(CCO1)N=N2: 177, 101
- C=N/C(=C/C)CBr → Br.C=CC(=C)N=C: 180, 80
- C[C@H]1CC[C@](C)(Br)CO1 → Br.C=C1CCC(C)OC1: 205, 104
- CC(Br)(CO)CF → Br.C/C(=C\F)CO: 209, 93
- C[C@H]1CC[C@](C)(Br)CO1 → Br.CC1=COC(C)CC1: 216, 79
- CC(Br)(CO)CF → Br.C/C(=C\O)CF: 231, 79
- CC(Br)(CO)CF → Br.C/C(=C/O)CF: 241, 80
- C=CC(C)(C)C(=O)Br → Br.C=C1C(=O)C1(C)C: 302, 233
- C/C=C/SC[SiH2]Br → Br.C/C=C/SC=[SiH2]: 338, 308
- C[C@H](Br)[C@](Cl)(CF)CBr → Br.C[C@H](Br)[C@@]1(Cl)C[C@H]1F: 371, 117